Lowest calculated barriers found (gas phase, electronic energies; reactants and products apart; from a machine-learned potential, ±0.02 eV)

Reactions of O=C=O.O=[N+]([O-])O
→ O=C(O)O[N+](=O)[O-]: reaction energy 0.63 eV, activation energy 1.11 eV  (addition)
→ O=C([O-])O[N+](=O)O: reaction energy 2.66 eV, activation energy 2.68 eV  (addition)
→ O=C1O[N+]([O-])(O)O1: reaction energy 2.65 eV, activation energy 2.74 eV  ([2+2] cycloaddition)
→ O=C1OO1.O=NO: reaction energy 3.06 eV, activation energy 3.39 eV

Reactions of CCNCS.COC1(F)CS1
→ CCN(CS)C(F)(CS)OC: reaction energy -0.94 eV, activation energy 1.25 eV

Reactions of C=C=C(F)NS.NC1=CCO1
→ C=C(/C(F)=N\S)C1(N)CCO1: reaction energy -2.45 eV, activation energy 0.68 eV  (addition)
→ C=C([C@H]1COC1=N)[C@@H](F)NS: reaction energy -2.72 eV, activation energy 0.90 eV  (addition)